Computed reactions, easiest found (electronic energies, gas phase; products apart; from a machine-learned potential)

Reactions of CCC(N)(F)/N=N/S

| product | barrier (kcal/mol) | reaction energy (kcal/mol) |
|---|---|---|
| CCC(N)(F)NN=S | 29.6 ± 0.6 | -0.3 ± 0.6 |
| CCC(=N)/N=N/S.F | 44.7 ± 0.6 | 14.9 ± 0.6 |
| CC/C(N)=N/N=S.F | 52.2 ± 0.6 | 10.8 ± 2.1 |

Reactions of FCC1=CCOCO1

| product | barrier (kcal/mol) | reaction energy (kcal/mol) |
|---|---|---|
| C=CC(=O)CF.C=O | 35.4 ± 0.6 | 18.1 ± 0.6 |
| C=C1OCOCC1F | 67.3 ± 0.6 | 2.3 ± 0.6 |
| F[C@@]12C[C@@H]1COCO2 | 71.2 ± 2.1 | 8.0 ± 0.6 |
| C=C1C=COCO1.F | 80.0 ± 0.6 | 4.8 ± 0.6 |
| OCOCC=C=CF | 90.1 ± 0.6 | 31.3 ± 0.6 |

Reactions of COC/C=C(/S)C#CCF

| product | barrier (kcal/mol) | reaction energy (kcal/mol) |
|---|---|---|
| CO/C=C/C(S)=C=CCF | 43.5 ± 0.7 | -5.1 ± 0.7 |
| C=CC(S)=C=C(CF)OC | 53.8 ± 0.8 | -5.3 ± 0.7 |
| COCCC(=S)C#CCF | 58.0 ± 0.7 | -2.3 ± 0.7 |
| C=CC(=S)C#CCF.CO | 60.0 ± 0.7 | 10.5 ± 0.7 |
| COC/C=C1/S/C1=C/CF | 61.5 ± 2.1 | -1.6 ± 0.7 |
| COCCC(S)=C=C=CF | 70.8 ± 0.7 | 7.2 ± 0.7 |

Reactions of CS[C@@]12CC[C@@H]1[C@@H]2F

| product | barrier (kcal/mol) | reaction energy (kcal/mol) |
|---|---|---|
| C=CC(F)C(=C)SC | 35.7 ± 0.6 | -9.6 ± 0.6 |
| CSC1=C(F)CCC1 | 54.9 ± 2.1 | -29.2 ± 0.6 |
| CS[C@@H]1CC=C[C@@H]1F | 65.6 ± 2.1 | -27.0 ± 0.6 |
| CSC1=CCCC1F | 77.7 ± 0.6 | -31.4 ± 0.6 |
| CSC1=CC(F)CC1 | 79.4 ± 0.6 | -33.9 ± 0.6 |